Isomers, calculated energies in kJ/mol (gas phase, no zero-point energy; best shapes found; ±2 kJ/mol)

| isomer | energy |
|---|---|
| CCB(N)F | 0 |
| CC1[NH2+][BH-]1F | 193 |
| CC(F)BN | 210 |

| isomer | energy |
|---|---|
| C=C1OCC1(/C=C/C)ON | 0 |
| C#CC(/C=C/C)(CO)ON | 43 |
| C=C[C@@H]1C(=C)[C@@]1(CO)ON | 61 |